Computed reactant, transition state and product (electronic energies, gas phase; ±0.5 kcal/mol)

CNC(C)(S)CN → C[NH2+]C(C)([S-])CN ([1,3] hydrogen shift)

19
reactant, positions in Å
C 1.117 1.457 -1.281
N 1.340 0.166 -0.638
C 0.169 -0.453 -0.021
C -1.002 -0.697 -0.972
S 0.699 -2.112 0.542
C -0.254 0.395 1.179
N -1.379 -0.202 1.885
H 0.290 1.471 -1.998
H 2.028 1.733 -1.808
H 0.933 2.223 -0.530
H 1.714 -0.490 -1.312
H -0.667 -1.259 -1.843
H -1.420 0.254 -1.305
H -1.796 -1.242 -0.470
H 1.810 -1.678 1.150
H 0.638 0.556 1.795
H -0.579 1.369 0.808
H -1.681 0.405 2.634
H -1.091 -1.077 2.301

19
transition state, 27 kcal/mol above the reactant
C 1.473 1.432 -0.795
N 1.317 -0.013 -0.587
C 0.018 -0.559 -0.024
C -1.007 -0.798 -1.113
S 0.757 -2.052 0.728
C -0.489 0.391 1.054
N -1.590 -0.246 1.758
H 0.668 1.830 -1.415
H 2.425 1.612 -1.290
H 1.474 1.941 0.163
H 1.473 -0.510 -1.459
H -0.629 -1.515 -1.840
H -1.258 0.138 -1.620
H -1.917 -1.193 -0.670
H 1.832 -0.863 0.241
H 0.358 0.651 1.702
H -0.866 1.310 0.595
H -1.931 0.357 2.493
H -1.237 -1.092 2.195

19
product, 15 kcal/mol relative to the reactant
C 1.345 1.344 -1.083
N 1.326 -0.030 -0.531
C 0.024 -0.620 0.073
C -1.009 -0.685 -1.041
S 0.565 -2.209 0.675
C -0.395 0.336 1.189
N -1.535 -0.238 1.879
H 0.575 1.433 -1.840
H 2.320 1.540 -1.521
H 1.156 2.049 -0.280
H 1.594 -0.733 -1.219
H -0.648 -1.311 -1.857
H -1.286 0.303 -1.419
H -1.901 -1.147 -0.630
H 1.997 -0.163 0.229
H 0.480 0.497 1.835
H -0.703 1.304 0.775
H -1.771 0.315 2.691
H -1.265 -1.165 2.194

Changing bonds at start, saddle and product (Å; atoms numbered as listed): S5–H15 1.34, 1.67, 2.54; N2–H15 2.61, 1.29, 1.02